Lowest calculated barriers found (electronic energies, gas phase; products apart; closed-shell steps only; from a machine-learned potential)

# C[C@H]1NCC[C@@]1(S)Cl
* CC1NCCC1=S.Cl, ΔE 55 ± 2 kJ/mol, Ea = 190 ± 2 kJ/mol
* CCNC(C)C(=S)Cl, ΔE 59 ± 2 kJ/mol, Ea = 339 ± 2 kJ/mol
# CC1CN2OC2=C1N=O
* CC(C#[N+][O-])CN=C=O, ΔE -442 ± 9 kJ/mol, Ea = 27 ± 10 kJ/mol
* CC1CN=C([O-])C1=[N+]=O, ΔE -268 ± 9 kJ/mol, Ea = 28 ± 9 kJ/mol
# COC(=O)C(Br)CF
* COC(=O)C(F)CBr, ΔE 2 ± 2 kJ/mol, Ea = 244 ± 2 kJ/mol
* C=C(Br)C(=O)OC.F, ΔE 52 ± 2 kJ/mol, Ea = 265 ± 2 kJ/mol
* Br.COC(=O)/C=C/F, ΔE 67 ± 2 kJ/mol, Ea = 270 ± 9 kJ/mol
* Br.COC(=O)/C=C\F, ΔE 79 ± 2 kJ/mol, Ea = 282 ± 2 kJ/mol
* CO/C(O)=C(\Br)CF, ΔE 111 ± 2 kJ/mol, Ea = 294 ± 2 kJ/mol
* C=CBr.COC(=O)F, ΔE 70 ± 2 kJ/mol, Ea = 323 ± 2 kJ/mol
* CO.O=C=C(Br)CF, ΔE 191 ± 2 kJ/mol, Ea = 328 ± 2 kJ/mol
* CC(=O)OC(Br)CF, ΔE -8 ± 2 kJ/mol, Ea = 407 ± 9 kJ/mol
* C=O.O[C]C(Br)CF, ΔE 343 ± 2 kJ/mol, Ea = 457 ± 2 kJ/mol
# [C-]#[N+]C(=O)OC=O
* [C-]#[N+]C(=O)O.[C-]#[O+], ΔE -12 ± 2 kJ/mol, Ea = 113 ± 2 kJ/mol
* O=C=O.[C-]#[N+]C=O, ΔE -55 ± 2 kJ/mol, Ea = 174 ± 2 kJ/mol
* O=C1C=NC(=O)O1, ΔE -122 ± 2 kJ/mol, Ea = 223 ± 2 kJ/mol